Lowest calculated barriers found (gas phase, no zero-point energy; reactants and products apart; machine-learned potential)

**C#N.CS(=O)(=O)c1ccc[nH]1**
- CS(=O)(=O)[C@]12C=C[C@H](N=C1)N2: ΔE 22.9 ± 0.8 kcal/mol, activation energy 41.6 ± 0.8 kcal/mol  ([4+2] cycloaddition)
- C=S(=O)(OC=N)c1ccc[nH]1: ΔE 39.8 ± 0.8 kcal/mol, activation energy 55.0 ± 0.8 kcal/mol  (addition)
- CS1(=O)=C2NC=CC2N=CO1: ΔE 61.5 ± 0.8 kcal/mol, activation energy 72.1 ± 0.8 kcal/mol  ([4+2] cycloaddition)
- CS(=O)(=O)C1=C=CC(C=N)N1: ΔE 65.0 ± 0.8 kcal/mol, activation energy 96.6 ± 0.8 kcal/mol  (addition)

**C#N.c1ccc(Cc2ccc[nH]2)cc1**
- N=CC1C=CN/C1=C/c1ccccc1: ΔE 10.1 ± 1.0 kcal/mol, activation energy 43.0 ± 1.0 kcal/mol  (addition)
- N=CC1C=NC(Cc2ccccc2)=C1: ΔE 7.5 ± 1.0 kcal/mol, activation energy 50.7 ± 1.0 kcal/mol  (addition)

**C#N.O=Cc1ccc[nH]1**
- O=C[C@]12C=C[C@H](N=C1)N2: ΔE 31.9 ± 0.6 kcal/mol, activation energy 43.5 ± 0.6 kcal/mol  ([4+2] cycloaddition)
- N#CC1(C=O)C=CCN1: ΔE 11.1 ± 0.6 kcal/mol, activation energy 53.2 ± 0.6 kcal/mol  (addition)
- N#C[C@H]1C=C[C@H](C=O)N1: ΔE 9.6 ± 0.6 kcal/mol, activation energy 53.5 ± 0.6 kcal/mol  (addition)
- N=CC1C=NC(C=O)=C1: ΔE 15.6 ± 0.6 kcal/mol, activation energy 54.7 ± 0.6 kcal/mol  (addition)
- N=CC1C=CN=C1C=O: ΔE 15.4 ± 0.6 kcal/mol, activation energy 55.4 ± 0.6 kcal/mol  (addition)
- C=NC1C=CN=C1C=O: ΔE 24.4 ± 0.6 kcal/mol, activation energy 72.0 ± 0.7 kcal/mol  (addition)

**C#N.Fc1ccc[nH]1**
- F[C@]12C=C[C@H](N=C1)N2: ΔE 16.7 ± 0.6 kcal/mol, activation energy 32.4 ± 0.6 kcal/mol  ([4+2] cycloaddition)
- F[C@]12C=C[C@H](C=N1)N2: ΔE 13.9 ± 0.6 kcal/mol, activation energy 32.7 ± 0.6 kcal/mol  ([4+2] cycloaddition)
- N=CC1C=CN=C1F: ΔE 0.8 ± 0.6 kcal/mol, activation energy 44.0 ± 0.6 kcal/mol  (addition)
- N#C[C@H]1C=C[C@H](F)N1: ΔE -9.1 ± 0.6 kcal/mol, activation energy 45.0 ± 0.6 kcal/mol  (addition)
- N=CC1C=NC(F)=C1: ΔE 3.4 ± 0.6 kcal/mol, activation energy 45.2 ± 0.6 kcal/mol  (addition)
- N=Cn1cccc1F: ΔE -9.1 ± 0.6 kcal/mol, activation energy 66.5 ± 0.6 kcal/mol  (addition)
- F[C@]12N=C[C@H]1C=CN2: ΔE 10.0 ± 0.6 kcal/mol, activation energy 67.7 ± 0.6 kcal/mol  ([2+2] cycloaddition)

**F.c1ccc(Cc2ccc[nH]2)cc1**
- FC1C=C(Cc2ccccc2)NC1: ΔE 8.1 ± 0.9 kcal/mol, activation energy 44.4 ± 0.9 kcal/mol  (addition)
- F[C@H]1C=CC=C[C@@H]1Cc1ccc[nH]1: ΔE 22.2 ± 0.9 kcal/mol, activation energy 58.6 ± 0.9 kcal/mol  (addition)

**F.Nc1ccc(-c2ccc[nH]2)cc1**
- Nc1ccc(C2(F)CC=CN2)cc1: ΔE 7.1 ± 0.9 kcal/mol, activation energy 41.3 ± 0.9 kcal/mol  (addition)
- NC1=CCC(F)(c2ccc[nH]2)C=C1: ΔE 22.6 ± 0.9 kcal/mol, activation energy 58.2 ± 1.0 kcal/mol  (addition)
- NC1=CC=C(c2ccc[nH]2)CC1F: ΔE 16.2 ± 0.9 kcal/mol, activation energy 58.8 ± 0.9 kcal/mol  (addition)

**F.c1c[nH]c(C2CC2)c1**
- C1=CC(C2CC2)=NC1.F: ΔE 11.2 ± 0.6 kcal/mol, activation energy 31.2 ± 0.6 kcal/mol
- FC1CC=C(C2CC2)N1: ΔE 3.0 ± 0.6 kcal/mol, activation energy 43.1 ± 0.6 kcal/mol  (addition)
- FC1C=C(C2CC2)NC1: ΔE 8.5 ± 0.6 kcal/mol, activation energy 44.5 ± 0.6 kcal/mol  (addition)
- F[C@H]1C=CN[C@@H]1C1CC1: ΔE 10.7 ± 0.6 kcal/mol, activation energy 47.7 ± 0.6 kcal/mol  (addition)
- F[C@H]1C=C[C@H](C2CC2)N1: ΔE 9.1 ± 0.6 kcal/mol, activation energy 49.1 ± 0.6 kcal/mol  (addition)

**F.Oc1ccc[nH]1**
- F.O=C1CC=CN1: ΔE -7.7 ± 0.5 kcal/mol, activation energy 14.6 ± 0.5 kcal/mol
- OC1(F)C=CCN1: ΔE -0.8 ± 0.5 kcal/mol, activation energy 35.2 ± 0.5 kcal/mol  (addition)
- OC1=CC(F)CN1: ΔE 3.7 ± 0.5 kcal/mol, activation energy 38.8 ± 0.5 kcal/mol  (addition)
- OC1=CCC(F)N1: ΔE 0.0 ± 0.5 kcal/mol, activation energy 42.5 ± 0.5 kcal/mol  (addition)
- O[C@H]1C=C[C@H](F)N1: ΔE 3.9 ± 0.5 kcal/mol, activation energy 47.9 ± 0.5 kcal/mol  (addition)